Calculated reactions, lowest barriers found (electronic energies, gas phase; relative to separate molecules; closed-shell steps only)

reactant: CC(C)c1ccncn1
product: CC(C)=C1C=CN=CN1
reaction energy: 18 ± 1 kcal/mol
barrier: 76 ± 1 kcal/mol

reactant: CC(C)c1ccncn1
product: C[C@H]1C[C@H]2C=NCN=C12
reaction energy: 39 ± 1 kcal/mol
barrier: 112 ± 1 kcal/mol


reactant: FC1=C(S)CO1.N[C@H]1[C@@H]2CON12
product: N[C@H]1[C@@H]2CO[C@@]3(F)OC[C@@]3(S)N12
reaction energy: -95 ± 1 kcal/mol
barrier: 47 ± 2 kcal/mol


reactant: FC(F)(F)c1ccnc(Br)n1
product: FC(F)(F)C1=C=CN=C(Br)N1
reaction energy: 59 ± 1 kcal/mol
barrier: 126 ± 1 kcal/mol